Computed reactions, easiest found (gas phase, electronic energies; reactants and products apart; closed-shell steps only; machine-learned potential)

reaction, barrier, reaction energy (kJ/mol)
Cl[C@@]12O[C@@H]1S2 -> O=C(Cl)C=S | 8 ± 2 | -260 ± 1
Cl[C@@]12O[C@@H]1S2 -> O=CC(=S)Cl | 13 ± 1 | -240 ± 1
COC(C)(C)/C(N)=C/N(C)N -> C/N=C/C(=N)C(C)(C)OC.N | 160 ± 3 | -62 ± 3
C=CC1=C=NO[C]1.NC1SC1=O -> C=CC1=C=NO/C1=[S+]/C([O-])=C/N | -11 ± 9 | -279 ± 9
CC(F)(C=S)CS -> C[C@@]1(F)CS[C@H]1S | 151 ± 2 | -22 ± 2
CC(F)(C=S)CS -> C/C(F)=C\S.C=S | 166 ± 2 | 120 ± 2
CC(F)(C=S)CS -> C/C(F)=C/S.C=S | 179 ± 2 | 115 ± 2
CC(F)(C=S)CS -> CC1(F)CSSC1 | 226 ± 9 | -86 ± 2
CC(F)(C=S)CS -> C/C(C=S)=C\S.F | 249 ± 2 | 23 ± 2
CC(F)(C=S)CS -> CC(=C=S)CS.F | 296 ± 2 | 61 ± 2
C=COC(OC)C(C)(C)Br -> Br.C=COC(OC)=C(C)C | 226 ± 3 | 92 ± 3
C=COC(OC)C(C)(C)Br -> Br.C=COC(OC)C(=C)C | 239 ± 3 | 98 ± 3
C=COC(OC)C(C)(C)Br -> C#C.CC(C)(Br)C=O.CO | 317 ± 3 | 189 ± 3
C=COC(OC)C(C)(C)Br -> C=COC.CC(C)(Br)C=O | 326 ± 3 | 42 ± 3
C=COC(OC)C(C)(C)Br -> C#C.COC(O)C(C)(C)Br | 350 ± 3 | 122 ± 3
C=COC(OC)C(C)(C)Br -> C.C=COC(=O)C(C)(C)Br | 414 ± 3 | -49 ± 3
FN1C2=CSOC21 -> F[N-]c1co[s+]c1 | 3 ± 2 | -146 ± 9
FN1C2=CSOC21 -> O=S=CC1=CN1F | 57 ± 2 | -79 ± 2
FN1C2=CSOC21 -> F[N+]1=COSC=[C-]1 | 67 ± 2 | -30 ± 3
O=C1CC=C2CCOC1C2 -> C=CC(=C)CCOC=C=O | 250 ± 9 | 137 ± 2
O=C1CC=C2CCOC1C2 -> O=C1C=CC(CCO)=CC1 | 250 ± 9 | -69 ± 2
O=C1CC=C2CCOC1C2 -> OC1=CC=C2CCOC1C2 | 303 ± 2 | 54 ± 2
COC1CNN(C)C=C1F -> C=O.CN1CC(F)=CCN1 | 224 ± 3 | 59 ± 3
COC1CNN(C)C=C1F -> COC1[CH-]N[NH+](C)C=C1F | 299 ± 3 | 295 ± 3
COC1CNN(C)C=C1F -> C/N=C\[C@@H](F)[C@H](C=N)OC | 313 ± 3 | -27 ± 3
COC1CNN(C)C=C1F -> C=NN(C)C/C(F)=C\OC | 323 ± 3 | 64 ± 3
COC1CNN(C)C=C1F -> C/N=C\C(F)=C(/CN)OC | 335 ± 3 | -19 ± 3